Computed barriers for different R in [R]CN=C=S with cyanomethanide (substitution at carbon) (gas phase, no zero-point energy; relative to the pair in contact; products in contact; lowest routes found; from a machine-learned potential, ±0.03 eV)

R = 4-pyridyl: S=C=NCc1ccncc1.[CH2-]C#N → N#CCCc1ccncc1.N#C[S-]

R,barrier relative to R = H / eV,reaction energy / eV
4-pyridyl,-0.01,-2.35
H,0.00,-2.33
benzyl,0.03,-2.48
2-hydroxyethyl,0.15,-1.81
2-oxopropyl,0.18,-2.26
difluoromethyl,0.23,-2.24
methylthio,0.24,-2.35
trifluoromethyl,0.25,-2.48
(R = H: 0.64 eV)